Computed reactions, easiest found (gas phase, no zero-point energy; products apart; closed-shell steps only; machine-learned potential)

reaction, barrier, reaction energy (kJ/mol)
CN1NC(=O)B1C(=S)C#N>>C=NNC1=[O+][BH-]1C(=S)C#N,169 ± 3,78 ± 3
CN1NC(=O)B1C(=S)C#N>>C[B-](C#[O+])(N=N)C(=S)C#N,192 ± 3,3 ± 3
CN1NC(=O)B1C(=S)C#N>>CN1N=C(O)B1C(=S)C#N,274 ± 3,59 ± 3
CN1NC(=O)B1C(=S)C#N>>C=[N+](N)[B-](=C=O)C(=S)C#N,285 ± 3,32 ± 3
CN1NC(=O)B1C(=S)C#N>>C=[N+]1NC(=O)B1C([S-])=C=N,287 ± 9,154 ± 9
CC(=S)/C(=C\N)C(=O)P>>C/C(S)=C(/C=N)C(=O)P,47 ± 3,44 ± 3
CC(=S)/C(=C\N)C(=O)P>>CC(=S)/C(=C\N)C(O)=P,170 ± 3,24 ± 3
CC(=S)/C(=C\N)C(=O)P>>CC1(S)PC(=O)/C1=C/N,246 ± 3,9 ± 3
CC(=S)/C(=C\N)C(=O)P>>CC(=S)C(C=[NH2+])C([O-])=P,248 ± 3,188 ± 3
CC1=C(Br)CC(O)C1>>CC1=C(Br)CC=C1.O,283 ± 2,43 ± 2
CC1=C(Br)CC(O)C1>>CC1=C(Br)C=CC1.O,286 ± 2,44 ± 2
CC1=C(Br)CC(O)C1>>C=C(C)C(Br)CC=O,297 ± 2,44 ± 2
CC1=C(Br)CC(O)C1>>C[C@]12C[C@H](C[C@@H]1Br)O2,357 ± 9,68 ± 2
CC1=C(Br)CC(O)C1>>C/C(Br)=C(/C)CC=O,360 ± 2,40 ± 2
CC1=C(Br)CC(O)C1>>CC(C)=C(Br)CC=O,363 ± 2,41 ± 2
CCON(C)C(F)(S)C1=CN1>>CCON(C)C(=S)C1=CN1.F,106 ± 3,-25 ± 3
C[C@H]1C=C[C@H]2[C@@H]1C2(C)C>>C=C(C)[C@H]1C=CC[C@@H]1C,187 ± 2,-20 ± 2
C[C@H]1C=C[C@H]2[C@@H]1C2(C)C>>CC1=CC(C)(C)C=CC1,213 ± 2,-55 ± 2
N=C1C[C@H]2CC[C@@]2(F)ON1>>NC1=NO[C@]2(F)CC[C@@H]2C1,193 ± 3,-24 ± 3
N=C1C[C@H]2CC[C@@]2(F)ON1>>N#CC[C@H]1CC[C@@]1(F)ON,262 ± 3,8 ± 3
N=C1C[C@H]2CC[C@@]2(F)ON1>>F.N=C1CC2CC=C2ON1,338 ± 3,128 ± 3
N=C1C[C@H]2CC[C@@]2(F)ON1>>C=CCC(=N)NOC(=C)F,338 ± 9,95 ± 3
N=C1C[C@H]2CC[C@@]2(F)ON1>>C[C@H]1CC[C@@]1(F)ONC#N,444 ± 3,64 ± 3
N=C1C[C@H]2CC[C@@]2(F)ON1>>C[C@H]1CC[C@@]1(F)ON=C=N,461 ± 3,91 ± 3
COC/N=C(\F)C=N>>C=NC(F)C=N.C=O,226 ± 2,83 ± 2
COC/N=C(\F)C=N>>COCNC(F)=C=N,304 ± 3,109 ± 2
COC/N=C(\F)C=N>>CO/C=N/C(F)=C/N,348 ± 3,-33 ± 2
CC1=C[C@H](Cl)C[C@H]1C>>CC1=C(C)CC=C1.Cl,154 ± 2,63 ± 2
CC1=C[C@H](Cl)C[C@H]1C>>CC1=CC=CC1C.Cl,185 ± 2,72 ± 2
CC1=C[C@H](Cl)C[C@H]1C>>C[C@]12C[C@H](Cl)C[C@H]1C2,363 ± 2,48 ± 2